Loss of ethylene, calculated reaction energy and barrier (gas phase, electronic energies; products apart; closed-shell steps only; machine-learned potential, ±0.6 kcal/mol)

reaction energy, barrier in kcal/mol
- C=CC(Br)(CC)C(=C)C → C=C.C=C(C)/C(Br)=C\C: 24.3, 62.0
- CCC=C=C(F)Br → C#CC(F)Br.C=C: 28.1, 57.4
- CCOC(C)=C(Cl)Cl → C=C.CC(=O)C(Cl)Cl: 5.4, 45.2
- CCOC(C#CN)CC → C=C.CCC(O)C#CN: 18.9, 72.4
- CCC[Si](C)(C)OCC → C=C.CCC[Si](C)(C)O: 15.8, 70.6
- C=CC(Br)(CC)C(=C)C → C=C.C=C(C)/C(Br)=C/C: 23.2, 59.8
- CCNC(C=N)OC → C=C.COC(N)C=N: 19.4, 77.3
- CCC1=CCCN1CC → C=C.CCC1=NCCC1: 14.6, 56.8
- C=CC(N)(BS)CCN → C=C.N=C(BS)CCN: 19.8, 105.3
- CCC(C)(Cl)C(C)=C(C)C → C/C(Cl)=C(\C)C(C)C.C=C: 21.3, 61.4